Computed reactions, easiest found (electronic energies, gas phase; products apart; closed-shell steps only)

**CSCCC1(Br)CC1**

| product | barrier (kcal/mol) | reaction energy (kcal/mol) | kind |
|---|---|---|---|
| Br.CSCC=C1CC1 | 61 ± 1 | 29 ± 1 | loss of hydrogen bromide |
| Br.CSCCC1=CC1 | 68 ± 1 | 45 ± 1 | loss of hydrogen bromide |
| C=CC(Br)CCSC | 71 ± 1 | -7 ± 1 |  |
| CC/C(Br)=C/CSC | 74 ± 2 | -10 ± 1 |  |
| C=CC1(Br)CC1.CS | 77 ± 1 | 24 ± 1 | loss of methanethiol |
| C=S.CCC1(Br)CC1 | 79 ± 2 | 25 ± 1 |  |